Easiest computed reactions found for CC#CC1CS1, by partner (electronic energies, gas phase; relative to separate molecules; from a machine-learned potential, ±0.6 kcal/mol)

| partner | products | barrier (kcal/mol) | reaction energy (kcal/mol) |
|---|---|---|---|
| hydroxyborane | C/C=C(/BO)C1CS1 | 16.4 | -47.6 |
| dimethylborane | CB/C(C)=C(\C)C1CS1 | 18.4 | -37.2 |
| methylenetrimethylphosphorane | CC#CC1(P(C)(C)(C)C)CS1 | 22.1 | -4.6 |
| dimethylamine | CC#CC(S)CN(C)C | 41.7 | -18.2 |